Loss of methanol, calculated reaction energy and barrier (gas phase, electronic energies; products apart; closed-shell steps only; from a machine-learned potential)

(reaction energy, barrier; kJ/mol)
COC/C=C/C=C/Cl → C=CC=C=CCl.CO: +126 ± 2, 409 ± 2
CC#C/C=C(/C)OC → C=C=CC#CC.CO: +149 ± 1, 335 ± 1
C=CC(CBr)OC → C=C=CCBr.CO: +116 ± 2, 332 ± 2
CON(C)[C@@H](O)[C@H]1CN1 → C/N=C(/O)C1CN1.CO: -106 ± 3, 259 ± 3
CO[C@@](C)(N)[C@H]1C[C@H]1Cl → CC(=N)[C@H]1C[C@H]1Cl.CO: +55 ± 3, 235 ± 3
C=C(C)OC → C=C=C.CO: +151 ± 1, 353 ± 1
CC/C(C)=C/CCO → C=CC(=C)CC.CO: +105 ± 1, 324 ± 8
COC(=O)/C=C(\C)C(F)F → C=C(C=C=O)C(F)F.CO: +169 ± 3, 256 ± 3
COC1C(C)=C1C=O → CC1=CC1=C=O.CO: +149 ± 1, 287 ± 1
COC/C=C/C=C/Cl → C=C=C/C=C/Cl.CO: +116 ± 2, 339 ± 2
COC(CP)N=C(C)C → C=C(C)/N=C/CP.CO: +72 ± 3, 219 ± 3
COC(C)(S)C(=O)CBr → C=C(S)C(=O)CBr.CO: +63 ± 3, 316 ± 3